[1,3] hydrogen shift: 13 computed examples (gas phase, electronic energies; closed-shell steps only; machine-learned potential)

barrier in kcal/mol
CC(C)OC(N)C=N | CC(C)OC([NH3+])[C-]=N | 67.7 ± 0.6
CC(C)[C@@](N)(F)[C@@H](C)Cl | C[C-](Cl)C([NH3+])(F)C(C)C | 73.7 ± 0.6
C[NH+](/C=N/CCl)[BH-]1CON=C1F | CN(/C=[NH+]/CCl)[BH-]1CON=C1F | 43.5 ± 0.8
ClC1=C2CCNC2=NOC1 | ClC1=C2CCN=C2NOC1 | 68.3 ± 0.7
C=C(PN)C(Br)CC | CCC(Br)/C(C)=P\N | 47.5 ± 0.6
CC1CC1=C=CCC(=O)S | CC1CC1=C=CCC(O)=S | 31.4 ± 0.7
CC#CN=C=CN | CC#C/N=C/C=N | 47.6 ± 0.6
CCC(F)(Br)C(C)=N | C=C(N)C(F)(Br)CC | 70.2 ± 0.6
CNC(=N)F | C/N=C(/N)F | 52.1 ± 0.3
OCCC#[N+]CO | OCC/C=N/C=[OH+] | 56.4 ± 0.5
COC=[NH2+] | C[OH+]C=N | 60.5 ± 0.3
CCOC(C)=C=C(Br)C(N)=O | C=C(/C=C(/Br)C(N)=O)OCC | 64.3 ± 0.8
C[C@@H](S[C@H](N)O)C(=N)O | C[C@@H](S[C@H](N)O)C(N)=O | 34.8 ± 0.6